Isomers, calculated energies in kcal/mol (electronic energies, gas phase; best shapes found)

isomer,energy
C=C(C=N)C(=O)OC,0
C=C1C=NOC1OC,42 ± 1
C=C(C=O)C(C)N=O,53 ± 1
C=C1[C]NOC1OC,77 ± 1
[C-]#[N+]OC(C=C)OC,87 ± 1
COC1C/C1=C/N=O,92 ± 2